Lowest calculated barriers found (gas phase, no zero-point energy; products apart; closed-shell steps only)

product, reaction energy, barrier (eV)

**C=C1BCC(=C)C1(C)O**
C=C1BCC1(C)C(C)=O	0.48 ± 0.03	2.91 ± 0.03
C=C1BCC(=C)C1=C.O	0.58 ± 0.03	2.97 ± 0.03  (loss of water)
C#CBC/C(C)=C(\C)O	0.78 ± 0.03	3.42 ± 0.03
C=CBCC(=C)C(C)=O	0.17 ± 0.03	3.64 ± 0.03
C=CCBC(=C)C(C)=O	0.17 ± 0.03	3.65 ± 0.03
C.C=C1BCC(=C)C1=O	0.25 ± 0.03	3.70 ± 0.03  (loss of methane)
B=C1CCC(=C)C1(C)O	1.27 ± 0.03	3.95 ± 0.09  ([3,3] sigmatropic shift)

---

**C=C/C(C=O)=N\PC**
C/C=C(C=O)\N=P\C	-0.04 ± 0.02	0.94 ± 0.02  ([1,5] hydrogen shift)
C/C=C(C=O)/N=P/C	0.01 ± 0.02	2.04 ± 0.03  ([1,5] hydrogen shift)
C=C[C]NPC.[C-]#[O+]	1.68 ± 0.02	2.61 ± 0.03  (loss of carbon monoxide)

---

**O=NC(F)=C1CC1**
C=C1CON=C1F	-1.79 ± 0.02	1.30 ± 0.02  ([1,5] shift of a group)
FC1=NOC12CC2	-0.41 ± 0.02	1.48 ± 0.02  (ring closure (ring of 4))

---

**C=CNC([SiH3])N=O**
C=CN/C=N/O[SiH3]	-1.83 ± 0.02	0.94 ± 0.02  ([1,3] shift of a group)
C=CN([SiH3])/C=N\O	-1.45 ± 0.02	1.00 ± 0.02
C=C/N=C/[SiH3].N=O	1.11 ± 0.09	1.87 ± 0.09
C=C[N-]C([SiH3])[NH+]=O	1.15 ± 0.09	1.89 ± 0.02  ([1,3] hydrogen shift)
C=CNC1NO[SiH2]1	-1.18 ± 0.02	1.90 ± 0.02
C=CN/C([SiH3])=N/O	-0.97 ± 0.02	2.24 ± 0.02  ([1,3] hydrogen shift)